Loss of bromide: 25 computed examples (electronic energies, gas phase; relative to the pair in contact; closed-shell steps only)

(barrier; kJ/mol)
BrCCc1ccco1.[F-] | C=Cc1ccco1.F.[Br-] | 15 ± 3
CC(Br)C(C)(C)C.[OH-] | C=CC(C)(C)C.O.[Br-] | 17 ± 2
CC(C)C(C)Br.C[O-] | CC=C(C)C.CO.[Br-] | 23 ± 2
O=CCCBr.[C-]#N | C#N.C=CC=O.[Br-] | 29 ± 2
COCCBr.C[O-] | C=COC.CO.[Br-] | 29 ± 2
CC(Br)c1ccc(C#N)cc1.[OH-] | C=Cc1ccc(C#N)cc1.O.[Br-] | 35 ± 4
Cc1ccc(C(C)Br)cc1.[F-] | C=Cc1ccc(C)cc1.F.[Br-] | 42 ± 3
CC(=O)CCCBr.C[O-] | C=CCC(C)=O.CO.[Br-] | 42 ± 3
ClCCCBr.[CH2-]C#N | C=CCCl.CC#N.[Br-] | 47 ± 2
COC(=O)CCBr.[BH4-] | B.CCC(=O)OC.[Br-] | 65 ± 3
CC(Br)CCl.[CH2-]C#N | C=CCCl.CC#N.[Br-] | 69 ± 2
OCCBr.[BH4-] | B.CCO.[Br-] | 74 ± 2
CC(Br)C#N.[F-] | C=CC#N.F.[Br-] | 75 ± 2
O=CCCBr.[Cl-] | C=CC=O.Cl.[Br-] | 77 ± 2
CC(=O)[O-].CCCBr | C=CC.CC(=O)O.[Br-] | 83 ± 2
CSCCBr.[C-]#N | C#N.C=CSC.[Br-] | 86 ± 2
CC(=O)[O-].OB(O)CCBr | C=CB(O)O.CC(=O)O.[Br-] | 93 ± 3
C[S-].FC(F)CCBr | C=CC(F)F.CS.[Br-] | 93 ± 3
OB(O)CCBr.[N-]=[N+]=[N-] | C=CB(O)O.[Br-].[N-]=[N+]=N | 93 ± 3
COC(C)Br.[C-]#N | CC#N.CC=O.[Br-] | 96 ± 3
CCBr.[Cl-] | C=C.Cl.[Br-] | 108 ± 1
CC(Br)Cc1ccccc1.C[S-] | C/C=C/c1ccccc1.CS.[Br-] | 115 ± 4
CC(Br)S(C)(=O)=O.[Cl-] | C=CS(C)(=O)=O.Cl.[Br-] | 139 ± 2
CC(=O)CCBr.[Cl-] | C=C.CC(=O)Cl.[Br-] | 190 ± 2
C#CCCCBr.[Cl-] | C=C.C=C=CCl.[Br-] | 268 ± 2